Isomers, calculated energies in kcal/mol (gas phase, no zero-point energy; best shapes found; from a machine-learned potential, ±0.6 kcal/mol)

| isomer | energy |
|---|---|
| CC1=N[C@H](Cl)N[C@@H]1C | 0.0 |
| C=C1N[C@H](Cl)N[C@@H]1C | 5.6 |
| C=C(Cl)C(C)NC=N | 12.6 |
| C/C=C(\CCl)NC=N | 12.9 |
| C=C(N)C(C)/N=C/Cl | 17.7 |
| C=CC(=C)NC(N)Cl | 19.3 |

| isomer | energy |
|---|---|
| C=C(C=O)C(=S)CC | 0.0 |
| C=C(C=O)/C(S)=C/C | 1.0 |
| CC1CC(C=O)=C1S | 3.4 |

| isomer | energy |
|---|---|
| C=C(CCl)C(=O)CCC | 0.0 |
| C=C(CCl)/C(O)=C/CC | 11.0 |
| C/C(CCl)=C(\O)C1CC1 | 16.4 |

| isomer | energy |
|---|---|
| CC(=O)C(C)C(N)=S | 0.0 |
| CC(=O)C(C)C(=N)S | 12.2 |
| C/C(O)=C(/C)C(=N)S | 22.1 |

| isomer | energy |
|---|---|
| CC(C)C1CCC(=S)C1 | 0.0 |
| CC(C)C1CC=C(S)C1 | 2.7 |
| C=CC(=S)CCC(C)C | 16.2 |
| C=C(S)CCC=C(C)C | 19.9 |

| isomer | energy |
|---|---|
| O=C(Cl)C1=C(O)CC[SiH]1Cl | 0.0 |
| O=C1CC[SiH](Cl)/C1=C(/O)Cl | 7.9 |
| OC1=CC[SiH](Cl)/C1=C(/O)Cl | 24.9 |